Isomers, calculated energies in kcal/mol (electronic energies, gas phase; best shapes found; from a machine-learned potential, ±0.7 kcal/mol)

| isomer | energy |
|---|---|
| CCC1=C(C#N)SC1 | 0.0 |
| C/C=C1\CSC1=C=N | 26.6 |
| CCC1=CSC1=C=N | 28.4 |
| N=C=C1SCC12CC2 | 37.4 |
| CCC1C=[S+][C-]1C#N | 37.5 |

| isomer | energy |
|---|---|
| CCC(=O)[C@H]1N=NS[C@H]1C | 0.0 |
| CCC(=O)C1=NNSC1C | 0.6 |
| CC/C(O)=C1\N=NSC1C | 3.6 |
| CCC(=O)/C(=N/N)C(C)=S | 4.5 |
| C/C=C(\O)C1=NNSC1C | 7.6 |
| CC/C([O-])=C1\[NH+]=NSC1C | 13.4 |
| CCC(=O)/C(N=N)=C(\C)S | 15.1 |
| CCC(=O)C(N=N)C(C)=S | 18.1 |
| CCC(=O)C1=C(C)S[NH2+][N-]1 | 42.0 |

| isomer | energy |
|---|---|
| O=C1NN=NC1CCl | 0.0 |
| ClCOc1cn[nH]n1 | 2.9 |
| ClCOc1cnn[nH]1 | 10.1 |
| ClCOC1C=NN=N1 | 34.7 |
| Cl[C@H]1O[C@@]12C=NNN2 | 43.4 |
| ClC[OH+]c1cnn[n-]1 | 73.9 |

| isomer | energy |
|---|---|
| C/C(C(=O)F)=C(/C)C(O)=S | 0.0 |
| C[C@]12O[C@@]1(F)[C@@]2(C)C(=O)S | 71.4 |
| C[C@]12O[C@@]1(F)[C@@]2(C)C(O)=S | 72.7 |